Easiest reactions found, calculated (gas phase, electronic energies; reactants and products apart; closed-shell steps only; from a machine-learned potential)

reaction, reaction energy, barrier (kJ/mol)
C=C=C=NB(C)ON=C>>C=CC#[N+][B-](=C)ON=C,79 ± 3,205 ± 3
C=C=C=NB(C)ON=C>>C#N.C=C=C=NB(C)O,-129 ± 3,232 ± 3
C=C=C=NB(C)ON=C>>[CH]NOB(C)N=C=C=C,168 ± 3,332 ± 3
C=C=C=NB(C)ON=C>>C=C=C=NB(C)OC=N,-153 ± 3,351 ± 3
O=C[C@@]1(Cl)ON[C@@H](O)O1>>NOC(Cl)(C=O)OC=O,11 ± 3,186 ± 3
O=C[C@@]1(Cl)ON[C@@H](O)O1>>O[C@H]1O[C@@H]2NO[C@@]1(Cl)O2,11 ± 3,210 ± 3
O=C[C@@]1(Cl)ON[C@@H](O)O1>>O=CNOC(O)(Cl)C=O,-14 ± 3,214 ± 3
O=C[C@@]1(Cl)ON[C@@H](O)O1>>O.O=CC1(Cl)OC=NO1,28 ± 3,232 ± 3
CONCC#N.FC1CPCO1>>CONCC(=N)P1COC(F)C1,-38 ± 4,216 ± 4
CONCC#N.FC1CPCO1>>CONCC(=N)[C@@H]1PCO[C@@H]1F,-33 ± 4,378 ± 4
CC(F)(S)CCCN>>CC(=S)CCCN.F,47 ± 2,185 ± 2
CC(F)(S)CCCN>>C/C(S)=C\CCN.F,60 ± 2,235 ± 2
CC(F)(S)CCCN>>C=C(S)CCCN.F,66 ± 2,236 ± 2
CC(F)(S)CCCN>>C/C(F)=C/CCN.S,84 ± 2,279 ± 2
CC(F)(S)CCCN>>C=C(F)CCCN.S,93 ± 2,287 ± 2
CC(F)(S)CCCN>>C/C(F)=C\CCN.S,84 ± 2,290 ± 2
CC(F)(S)CCCN>>CC(F)=S.CCCN,73 ± 2,329 ± 2
CC(F)(S)CCCN>>C.NCCCC(F)=S,64 ± 2,385 ± 9
CC(F)(S)CCCN>>CC(F)(CS)CCN,-7 ± 2,389 ± 2